Easiest reactions found, calculated (electronic energies, gas phase; relative to the pair in contact; products in contact; closed-shell steps only)

reaction, barrier, reaction energy (kJ/mol)
CC#[O+].N#COC(F)(F)F >> C/C(N=C=O)=[O+]/C(F)(F)F  116 ± 3  -90 ± 3
CC#[O+].N#COC(F)(F)F >> C/C(=N\C#[O+])OC(F)(F)F  354 ± 3  -90 ± 3
CC#[O+].N#COC(F)(F)F >> C=C(O)N=C=[O+]C(F)(F)F  373 ± 3  83 ± 3
C#N.[N-]=[N+]=[N-] >> c1nnn[n-]1  144 ± 2  -61 ± 2
C#N.[N-]=[N+]=[N-] >> c1nn[n-]n1  144 ± 2  -61 ± 2
C#N.[N-]=[N+]=[N-] >> [C-]#[N+]/N=N\[NH-]  208 ± 2  196 ± 2
C#N.[N-]=[N+]=[N-] >> N#C[NH-].N#N  226 ± 2  -175 ± 1
C=CC#N.[CH2-]C#N >> C=[C-]C#N.CC#N  42 ± 2  11 ± 2
C=CC#N.[CH2-]C#N >> CC#N.[CH-]=CC#N  69 ± 2  47 ± 2
C=CC#N.[CH2-]C#N >> C=C/[C-]=N\CC#N  152 ± 2  127 ± 2
C=CC#N.[CH2-]C#N >> C=CCC#N.[C-]#N  244 ± 2  -73 ± 2
C=C(C)C#N.C[O-] >> CO.[CH-]=C(C)C#N  22 ± 2  18 ± 2
C=C(C)C#N.C[O-] >> COC[C-](C)C#N  27 ± 2  -28 ± 2
C=C(C)C#N.C[O-] >> C=C=C.CO.[C-]#N  148 ± 2  85 ± 2
COCC#N.C[O-] >> CO.CO[CH-]C#N  12 ± 2  -2 ± 2
COCC#N.C[O-] >> COCOC.[C-]#N  131 ± 2  -56 ± 2
COCC#N.C[O-] >> C=O.CO.[CH2-]C#N  183 ± 2  -29 ± 2
N#COc1ccccc1.[Cl-] >> N#CCl.[O-]c1ccccc1  121 ± 3  71 ± 3
N#COc1ccccc1.[Cl-] >> Clc1ccccc1.N#C[O-]  126 ± 3  -47 ± 3
C[O-].N#Cc1ccc(Cl)cc1 >> CO.N#Cc1c[c-]c(Cl)cc1  2 ± 3  -14 ± 3
C[O-].N#Cc1ccc(Cl)cc1 >> CO.N#Cc1[c-]cc(Cl)cc1  8 ± 3  -7 ± 3
COc1ccc(C#N)cc1.C[O-] >> CO.COc1c[c-]c(C#N)cc1  8 ± 4  -1 ± 4
N#Cc1ccc([N+](=O)[O-])cc1.[Br-] >> N#Cc1ccc(Br)cc1.O=N[O-]  121 ± 4  92 ± 4
N#CCF.[Cl-] >> N#CCCl.[F-]  114 ± 1  101 ± 1
N#CCF.[Cl-] >> C#C[N-]Cl.F  327 ± 1  260 ± 2
N#CCF.[Cl-] >> FCCl.[C-]#N  355 ± 2  130 ± 1
N#CC(F)(F)F.[Cl-] >> FC(F)(F)Cl.[C-]#N  254 ± 2  93 ± 2
N#CC(F)(F)F.[Cl-] >> N#CC(F)(F)Cl.[F-]  273 ± 2  191 ± 2
N#Cc1ccc(N)cc1.[Br-] >> Nc1ccc(Br)cc1.[C-]#N  380 ± 3  196 ± 3